Loss of water, calculated barrier (gas phase, electronic energies; closed-shell steps only; ±0.6 kcal/mol)

(barrier; kcal/mol)
OC(O)=C/C(F)=N/S>>O.O=C=C/C(F)=N/S  59
COCCCC(C)NO>>COCCCC(C)=N.O  63
N=C(N)CCCO>>C=CCC(=N)N.O  74
C[C@H]([C@H](C)O)[C@H](O)S>>C/C(=C/S)C(C)O.O  75
CC(O)C1NCN1>>C=CC1NCN1.O  75
O=C(O)Cc1cncs1>>O.O=C=Cc1cncs1  77